Calculated relative energies of isomers, kJ/mol (gas phase, no zero-point energy; best shapes found; machine-learned potential)

CC1CCCCS(=O)(=O)O1 < C=CCC(C)OS(C)(=O)=O < C=S1(=O)OCCCC(C)O1 < C=CCC(C)OS(=C)(=O)O
0, 76 ± 3, 238 ± 3, 280 ± 3

CCCCC(=O)CC < C/C=C/C(O)CCC < CCC[C@@H]1O[C@@H]1CC
0, 63 ± 1, 108 ± 1

C[C@@H](N)OC(C)(C)[C@@H](C)C=O < CCC(C)(C)OC(C)(N)C=O < CCC(C)(C)OC(C)([NH3+])[C-]=O
0, 6 ± 3, 281 ± 4

C[SiH2]OC(S)Br < COC(Br)S[SiH3] < [SiH3]COC(S)Br
0, 115 ± 2, 191 ± 2